Isomers, calculated energies in eV (electronic energies, gas phase; best shapes found)

| isomer | energy |
|---|---|
| O=C[C@H](O)C#C[C@@H](F)S | 0.00 |
| O[C@H]1C=[O+]C([C@@H](F)[S-])=C1 | 1.19 ± 0.09 |
| O[C@@H]1C2=C([C@@H](F)S)O[C@H]21 | 2.56 ± 0.03 |

| isomer | energy |
|---|---|
| C=C(C(C)=N)/C(F)=N/S | 0.00 |
| CC1=C(/C(F)=N/S)CN1 | 0.55 ± 0.03 |
| C=C1NC/C1=C(\F)NS | 1.21 ± 0.03 |

| isomer | energy |
|---|---|
| CC1=[N+](C)CC(Cl)[BH2-]1 | 0.00 |
| CC1=[N+](C)CC1[BH2-]Cl | 0.19 ± 0.03 |
| B[C@@]1(C)[C@@H](Cl)CN1C | 1.47 ± 0.03 |
| [BH3-]CC1=[N+](C)CC1Cl | 1.86 ± 0.03 |

| isomer | energy |
|---|---|
| S=C(Cl)C1=CC1 | 0.00 |
| C=CC1=C(Cl)S1 | 0.02 ± 0.02 |
| SC(Cl)=C1C=C1 | 0.44 ± 0.02 |